Calculated reactions, lowest barriers found (electronic energies, gas phase; reactants and products apart; from a machine-learned potential, ±3 kJ/mol)

**CO[C@H]1CCN(C)[C@]1(C)O**

| product | barrier (kJ/mol) | reaction energy (kJ/mol) |
|---|---|---|
| CNCCC(OC)C(C)=O | 159 | 23 |
| C.COC1CCN(C)C1=O | 302 | -36 |
| COCCCN(C)C(C)=O | 362 | -35 |

**CC(C=O)N=O.SC1C=CC1**

| product | barrier (kJ/mol) | reaction energy (kJ/mol) |
|---|---|---|
| C[C@H](N=O)[C@H](O)[C@@H]1C=C(S)C1 | 140 | -89 |
| C[C@H](N=O)[C@H]1C=CC[C@H](S)O1 | 293 | -161 |